Loss of methane, calculated (gas phase, no zero-point energy; products apart, ions in contact; closed-shell steps only; from a machine-learned potential)

(barrier, reaction energy; kcal/mol)
CC(N)([O-])CC(F)(F)F>>C.N=C([O-])CC(F)(F)F  34.4 ± 0.7  -17.2 ± 0.6
CC(N)([O-])CCF>>C.N=C([O-])CCF  35.2 ± 0.5  -16.7 ± 0.5
CC/C(=C/O)N(C)C>>C.CC/C(C=O)=N/C  76.2 ± 0.6  5.5 ± 0.6
C=C1CC(=N)C[Si]1(C)C>>C.C=C1CC(=N)C=[Si]1C  84.1 ± 0.6  43.1 ± 0.6
C[C@@H](N)[C@H]1CCC[C@@H]1C>>C.C[C@H]1CCC[C@@H]1C=N  86.3 ± 2.1  15.5 ± 0.6
C/C=C(/C)C(C)(O)CBr>>C.C/C=C(/C)C(=O)CBr  90.5 ± 0.6  8.4 ± 0.6
CCC1=C(Cl)C1C>>C.C/C=C1C=C\1Cl  91.0 ± 0.5  28.5 ± 0.5
BN1[C@@H](C)NC[C@@]1(C)CF>>BN1C=NCC1(C)CF.C  95.3 ± 2.2  8.7 ± 0.7
CCCOCC(C)=N>>C.CCCOCC#N  100.7 ± 0.6  7.4 ± 0.6
CCO/C(Br)=N/C(C)=N>>C.CCO/C(Br)=N/C#N  104.5 ± 0.7  13.2 ± 0.6